[R]C=C with hydrogen fluoride (addition): computed barriers against R (gas phase, electronic energies; relative to separate molecules; closed-shell steps only; lowest routes found; machine-learned potential)

R = cyanomethyl: C=CCC#N.F → N#CCCCF

barrier, kJ/mol
C=C.F → CCF: 199 ± 1
C=CCC(=O)O.F → O=C(O)CCCF: 205 ± 2
C=CC(=C)C.F → C=C(C)CCF: 215 ± 2
C=CP(C)C.F → CP(C)CCF: 198 ± 2
C=Cc1ccccc1.F → FCCc1ccccc1: 210 ± 3
C=CCC#N.F → N#CCCCF: 214 ± 2
C=CC(N)=O.F → NC(=O)CCF: 197 ± 2
C=CC#N.F → N#CCCF: 211 ± 1
C=COc1ccccc1.F → FCCOc1ccccc1: 235 ± 3
C=CC(C)(C)C.F → CC(C)(C)CCF: 207 ± 2